Hydrogen shift, calculated (electronic energies, gas phase; closed-shell steps only)

reaction energy in kJ/mol
FC1=NSCO1 | FC1N=[S+][CH-]O1 | +77 ± 2
CC1=CNCSC1=S | CC1=C([S-])[SH+]CN=C1 | +158 ± 3
CC(=O)N1C=COC1C=N | CC(=O)[N+]1=C(C=N)OC[CH-]1 | +161 ± 9
O=C1C=NNSN1 | [O-]C1=CN=NS[NH2+]1 | +126 ± 2
CC1=C(O)N(C)[SiH](C)NC1=S | CC1=C([S-])[NH+]=[Si](C)N(C)C1O | +201 ± 3
O=C1C=NNSN1 | [O-]C1=NS[NH2+]N=C1 | +146 ± 2